[4+2] cycloaddition, calculated barrier and reaction energy (electronic energies, gas phase; relative to separate molecules)

(barrier, reaction energy; kcal/mol)
C#N.C=C/C=C/c1ccncc1>>C=C[C@@H]1C=N[C@@H]2C=NC=CC2=C1  39.7 ± 0.8  9.6 ± 0.8
C=C/C=C/c1cccs1.C=C/C=C\OC>>CO/C=C\[C@@H]1CC=C[C@H](c2cccs2)C1  24.5 ± 1.1  -35.1 ± 1.1
C/C=C/C(=O)O.c1ccncc1>>C[C@@H]1[C@H]2C=C[C@H](N=C2)[C@H]1C(=O)O  29.5 ± 0.9  -2.8 ± 0.8
C1=CCC=C1.C=C/C=C\Br>>Br[C@@H]1C=CC[C@@H]2C=CC[C@H]12  28.1 ± 0.7  -38.0 ± 0.7
C=CC=C.c1ccoc1>>C=C[C@@H]1C[C@@H]2C=C[C@H]1O2  24.3 ± 0.4  -9.3 ± 0.4
C#C/C=C/C=C.C=P>>C#CC1C=CCPC1  9.6 ± 0.6  -42.1 ± 0.6
C/C=C/CC#N.C=C/C=C\OC>>CO[C@@H]1C=CC[C@H](CC#N)[C@H]1C  27.4 ± 0.8  -41.2 ± 0.9
C#N.C=C/C=C/C(C)C>>CC(C)C1C=CCN=C1  30.6 ± 0.6  -22.3 ± 0.6
C/C=C/c1ccc(Cl)cc1.C=CC(=C)C>>CC1=CC[C@@H](c2ccc(Cl)cc2)[C@H](C)C1  22.1 ± 1.1  -41.5 ± 1.1
C/C=C\CO.Oc1ccccc1>>C[C@@H]1[C@H]2C=C[C@](O)(C=C2)[C@@H]1CO  36.0 ± 0.5  2.8 ± 0.5
C=C/C=C/OC.C=CO>>CO[C@@H]1C=CCC[C@@H]1O  26.8 ± 0.4  -38.9 ± 0.4
C#N.C=C/C=C/O>>OC1C=CCN=C1  29.7 ± 0.5  -19.6 ± 0.5
C=C/C=C\CCl.C=CO>>O[C@@H]1CC=C[C@H](CCl)C1  29.4 ± 0.6  -43.0 ± 0.6
C=C/C=C/S.C=CC=C>>S/C=C/C1CC=CCC1  23.5 ± 0.6  -39.3 ± 0.6
C=CC(=C)C=N.FCC1=NNC1>>N=CC1=CCN2NCC2(CF)C1  21.4 ± 0.8  -33.4 ± 0.9